Computed reactions, easiest found (gas phase, no zero-point energy; reactants and products apart; closed-shell steps only; machine-learned potential)

reaction, barrier, reaction energy (kcal/mol)
CC#CC(O)CCO -> C/C=C1/OCCC1O | 63 ± 1 | -25 ± 1
CC#CC(O)CCO -> C[C@H]1C=C(O)C[C@@H]1O | 71 ± 2 | -33 ± 1
CC#CC(O)CCO -> C=CC(O)C#CC.O | 72 ± 1 | +14 ± 1
CC#CC(O)CCO -> C=C=C=CCCO.O | 72 ± 1 | +21 ± 1
CC#CC(O)CCO -> C/C=C1/OC1CCO | 75 ± 1 | +6 ± 1
CC#CC(O)CCO -> CC1=CC(O)CCO1 | 76 ± 1 | -32 ± 1
CC#CC(O)CCO -> CC1C=C(O)CCO1 | 79 ± 1 | -30 ± 1
CC#CC(O)CCO -> C#CC.O=CCCO | 84 ± 1 | +14 ± 1
CC#CC(O)CCO -> CC#CC=O.CCO | 95 ± 1 | +15 ± 1
C#CC(F)(F)P(C)C -> C[P+]1(C)C=[C-]C1(F)F | 39 ± 1 | +31 ± 1
C#CC(F)(F)P(C)C -> C=C=C(F)F.C=PC | 47 ± 1 | +35 ± 1
C#CC(F)(F)P(C)C -> C#CC(F)=P(C)(C)F | 60 ± 1 | -2 ± 1
C#CC(F)(F)P(C)C -> CP(C)C(F)=C=CF | 66 ± 1 | +4 ± 1
C#CC(F)(F)P(C)C -> CP(C)C1(F)C=C1F | 72 ± 1 | +20 ± 1
C/C(Cl)=N/CN.C=CNCF -> CC(Cl)(C/C=N/CF)NCN | 29 ± 1 | -17 ± 1
C/C(Cl)=N/CN.C=CNCF -> CC(Cl)(CCNCF)/N=C/N | 31 ± 1 | -29 ± 1
C/C(Cl)=N/CN.C=CNCF -> C=C(Cl)N(CN)C(C)NCF | 40 ± 1 | -5 ± 1
C/C(Cl)=N/CN.C=CNCF -> CC(Cl)(C/C=N\CF)NCN | 42 ± 1 | -12 ± 1
C/C(Cl)=N/CN.C=CNCF -> C/C(=N/CN)C(CCl)NCF | 50 ± 1 | -12 ± 1
C/C(Cl)=N/CN.C=CNCF -> C/C(Cl)=N/CNC(C)NCF | 60 ± 1 | -18 ± 1
CC(Br)=C=NC#C/N=C(\N)O -> CC(Br)=C=NC#CNC(N)=O | 33 ± 1 | -10 ± 1
CC(Br)=C=NC#C/N=C(\N)O -> CC(Br)=C=NC=C=NC(=N)O | 39 ± 1 | -2 ± 1